Calculated reaction path (gas phase, no zero-point energy; machine-learned potential, ±0.6 kcal/mol)

C=[N+](CCO)C(C)=O → C=[N+]1CCOC1(C)O

Reactant (Å):
C 1.3 -0.5 -1.2
N 0.4 -0.6 -0.3
C 0.7 -0.7 1.1
C 0.6 0.7 1.7
O -0.7 1.2 1.3
H 1.0 -0.5 -2.2
H 2.3 -0.5 -0.9
H 1.7 -1.1 1.3
H 0.0 -1.4 1.6
H 1.4 1.4 1.4
H 0.7 0.6 2.8
H -0.9 2.0 1.8
C -1.5 0.2 -1.7
C -1.1 -0.7 -0.6
O -1.7 -1.5 0.0
H -2.6 0.2 -1.8
H -1.2 1.2 -1.5
H -1.1 -0.1 -2.7

Transition state (Å), 40 kcal/mol above it:
C 1.2 -1.1 -1.2
N 0.5 -0.6 -0.2
C 1.0 -0.5 1.2
C 0.4 0.9 1.6
O -0.9 0.9 0.9
H 0.7 -1.1 -2.1
H 2.1 -1.5 -1.0
H 2.1 -0.5 1.2
H 0.6 -1.3 1.8
H 1.0 1.7 1.2
H 0.2 1.0 2.7
H -1.6 0.0 1.2
C -1.2 0.7 -1.6
C -1.0 -0.1 -0.3
O -1.8 -0.9 0.2
H -2.2 1.2 -1.5
H -0.4 1.4 -1.8
H -1.3 -0.1 -2.4

Product (Å), at -8 kcal/mol:
C 0.6 -1.8 -0.7
N 0.4 -0.7 -0.0
C 1.2 -0.1 1.0
C 0.4 1.1 1.4
O -1.0 0.7 1.0
H -0.1 -2.1 -1.4
H 1.6 -2.3 -0.6
H 2.2 0.1 0.6
H 1.3 -0.8 1.8
H 0.7 2.0 0.9
H 0.4 1.3 2.5
H -2.3 -1.0 0.5
C -0.8 1.0 -1.4
C -0.9 0.1 -0.2
O -2.0 -0.8 -0.4
H -1.7 1.6 -1.4
H 0.1 1.6 -1.3
H -0.8 0.4 -2.3

Changing bonds at start, saddle and product (Å; atoms numbered as listed): O5-H12 0.96, 1.17, 2.26; O5-C14 2.73, 1.59, 1.38; H12-O15 3.98, 1.35, 0.97


COC(=O)CC(S)CO → CO[C@@]1(O)C[C@@H](S)CO1

Reactant (Å):
C -0.9 0.5 -0.3
C -1.0 -1.0 -0.8
C 0.2 -1.4 -1.6
O 1.4 -1.1 -0.9
C 0.0 0.6 0.9
O 0.3 -0.2 1.6
O 0.4 1.9 1.0
C 1.3 2.1 2.1
S -2.5 -1.1 -1.8
H -0.6 1.1 -1.1
H -1.9 0.9 0.0
H -1.1 -1.6 0.1
H 0.1 -2.5 -1.8
H 0.2 -0.8 -2.5
H 1.3 -1.5 0.0
H 0.8 1.9 3.0
H 2.2 1.5 2.0
H 1.5 3.2 2.1
H -2.4 -2.4 -2.0

Transition state (Å), 42 kcal/mol above it:
C -1.2 0.5 -0.1
C -1.2 -0.9 -0.7
C 0.2 -1.2 -1.3
O 1.1 -0.7 -0.3
C 0.1 0.5 0.7
O 0.2 -0.3 1.7
O 0.6 1.7 0.7
C 1.8 1.8 1.5
S -2.5 -1.0 -2.0
H -1.1 1.2 -0.9
H -2.0 0.7 0.5
H -1.5 -1.7 0.1
H 0.3 -2.2 -1.5
H 0.3 -0.6 -2.2
H 0.8 -1.0 0.9
H 1.5 1.6 2.6
H 2.6 1.1 1.2
H 2.1 2.9 1.4
H -2.5 -2.3 -2.2

Product (Å), at 9 kcal/mol:
C -1.3 0.3 0.0
C -1.3 -1.0 -0.8
C 0.1 -1.0 -1.2
O 0.9 -0.6 -0.0
C 0.1 0.3 0.7
O 0.1 -0.1 2.0
O 0.6 1.6 0.5
C 1.9 1.7 1.1
S -2.5 -0.9 -2.1
H -1.4 1.2 -0.6
H -2.1 0.4 0.8
H -1.6 -1.8 -0.1
H 0.4 -2.1 -1.5
H 0.3 -0.4 -2.0
H 0.7 -0.9 2.1
H 1.9 1.5 2.2
H 2.6 1.0 0.6
H 2.3 2.7 0.9
H -2.4 -2.1 -2.5

Bond lengths, start to saddle to product (Å; atoms in order): O4-H15 0.96, 1.28, 2.12; O4-C5 2.87, 1.86, 1.42; O6-H15 2.27, 1.18, 0.96


C=C[C@@H](CO)C[C@@H]1CO1 → C=CC(CO)CC(C)=O

Reactant (Å):
C -0.0 0.8 1.1
C 0.6 0.7 -0.3
C -0.3 1.0 -1.4
O 0.5 1.2 -2.6
C -1.2 -0.1 1.4
C -1.6 -1.3 0.6
O -2.3 -0.0 0.5
C 1.4 -0.6 -0.5
C 1.7 -1.5 0.4
H -0.4 1.8 1.2
H 0.7 0.6 1.9
H 1.4 1.5 -0.3
H -0.9 0.2 -1.7
H -0.9 1.9 -1.2
H 1.0 2.0 -2.5
H -1.5 -0.1 2.4
H -2.2 -2.1 1.1
H -1.1 -1.5 -0.3
H 1.8 -0.7 -1.5
H 1.4 -1.4 1.4
H 2.3 -2.4 0.1

Transition state (Å), 61 kcal/mol above it:
C -0.2 0.7 1.1
C 0.6 0.7 -0.2
C -0.2 1.1 -1.4
O 0.6 1.3 -2.6
C -1.5 -0.1 1.0
C -1.3 -1.5 0.7
O -2.5 0.4 0.3
C 1.4 -0.6 -0.5
C 1.8 -1.5 0.4
H -0.5 1.8 1.3
H 0.5 0.4 1.9
H 1.4 1.5 -0.1
H -0.9 0.4 -1.7
H -0.8 2.0 -1.2
H 1.1 2.1 -2.5
H -1.8 -0.2 2.1
H -1.1 -2.2 1.6
H -1.7 -1.9 -0.2
H 1.6 -0.7 -1.6
H 1.6 -1.4 1.4
H 2.3 -2.4 0.1

Product (Å), at -29 kcal/mol:
C -0.3 0.7 0.9
C 0.7 0.8 -0.3
C 0.0 1.3 -1.5
O 1.0 1.5 -2.6
C -1.6 -0.1 0.6
C -1.7 -1.4 1.3
O -2.4 0.4 -0.1
C 1.4 -0.6 -0.6
C 1.7 -1.5 0.4
H -0.6 1.8 1.1
H 0.2 0.4 1.8
H 1.5 1.5 -0.0
H -0.7 0.6 -1.9
H -0.5 2.2 -1.3
H 1.5 2.2 -2.3
H -1.6 -1.3 2.4
H -0.9 -2.1 1.0
H -2.7 -1.9 1.1
H 1.6 -0.7 -1.6
H 1.5 -1.3 1.4
H 2.2 -2.4 0.1

Bond lengths, start to saddle to product (Å; atoms in order): C5-H16 1.09, 1.12, 2.14; C6-O7 1.43, 2.33, 2.38; C6-H16 2.17, 1.99, 1.09